Calculated reaction path (gas phase, no zero-point energy; ±1.1 kcal/mol)

CNC1CSC=C(S)N1 → CNC1CSC=C([S-])[NH2+]1 ([1,3] hydrogen shift)

Reactant (Å):
C 0.834 -2.109 -0.859
N -0.337 -1.356 -1.291
C -0.755 -0.276 -0.419
C -0.883 -0.631 1.063
S -1.572 0.739 2.013
C -0.528 2.003 1.396
C 0.177 1.901 0.256
S 1.134 3.282 -0.293
N 0.229 0.781 -0.567
H 1.138 -2.777 -1.662
H 1.648 -1.412 -0.673
H 0.681 -2.707 0.045
H -1.118 -1.973 -1.460
H -1.742 0.044 -0.771
H -1.573 -1.466 1.182
H 0.086 -0.904 1.475
H -0.440 2.885 2.009
H 2.316 2.648 -0.305
H 0.403 1.003 -1.537

Transition state (Å), 36 kcal/mol above it:
C 1.309 -1.686 -0.638
N 0.015 -1.358 -1.225
C -0.771 -0.375 -0.519
C -0.982 -0.596 0.973
S -1.911 0.774 1.700
C -0.654 1.975 1.434
C 0.118 1.914 0.344
S 1.599 2.660 -0.176
N -0.133 0.956 -0.752
H 1.855 -2.319 -1.333
H 1.884 -0.771 -0.501
H 1.250 -2.200 0.325
H -0.538 -2.189 -1.380
H -1.755 -0.353 -0.988
H -1.561 -1.507 1.117
H -0.036 -0.681 1.505
H -0.441 2.664 2.235
H 1.101 1.318 -1.044
H -0.648 1.449 -1.475

Product (Å), at 19 kcal/mol:
C 1.562 -1.352 -0.334
N 0.331 -1.274 -1.119
C -0.756 -0.503 -0.591
C -1.111 -0.665 0.885
S -1.929 0.822 1.518
C -0.515 1.853 1.339
C 0.216 1.804 0.200
S 1.678 2.478 -0.296
N -0.460 0.967 -0.868
H 2.326 -1.810 -0.956
H 1.899 -0.344 -0.089
H 1.467 -1.932 0.587
H 0.004 -2.187 -1.398
H -1.635 -0.723 -1.195
H -1.782 -1.515 1.000
H -0.219 -0.825 1.484
H -0.181 2.428 2.187
H 0.156 1.027 -1.682
H -1.349 1.426 -1.070

Changing bonds at start, saddle and product (Å; atoms numbered as listed): S8–H18 1.34, 1.67, 2.52; N9–H18 2.81, 1.32, 1.02


O=C(O)C(=O)Cc1ccc(C(F)(F)F)cc1 → O=C(O)/C(O)=C/c1ccc(C(F)(F)F)cc1 ([1,3] hydrogen shift)

Reactant (Å):
C -2.190 -0.646 -0.337
C -1.893 -2.065 -0.763
O -2.153 -2.509 -1.850
C -1.163 -2.976 0.243
O -0.510 -3.928 -0.068
O -1.367 -2.572 1.512
C -0.898 0.126 -0.200
C -0.468 0.598 1.036
C 0.727 1.300 1.149
C 1.500 1.523 0.018
C 2.802 2.262 0.104
F 2.825 3.314 -0.725
F 3.046 2.719 1.335
F 3.833 1.480 -0.240
C 1.086 1.049 -1.224
C -0.109 0.353 -1.329
H -2.823 -0.209 -1.106
H -2.723 -0.652 0.612
H -0.893 -3.194 2.080
H -1.069 0.415 1.916
H 1.054 1.670 2.109
H 1.693 1.224 -2.100
H -0.433 -0.019 -2.293

Transition state (Å), 74 kcal/mol above it:
C -1.937 -0.639 -0.171
C -1.817 -2.055 -0.067
O -1.458 -2.566 -1.177
C -2.034 -2.949 1.118
O -1.336 -3.884 1.384
O -3.075 -2.526 1.852
C -0.639 0.126 -0.249
C 0.274 0.072 0.811
C 1.462 0.786 0.764
C 1.747 1.576 -0.344
C 3.054 2.307 -0.405
F 3.023 3.325 -1.270
F 3.399 2.806 0.788
F 4.053 1.499 -0.787
C 0.849 1.651 -1.400
C -0.337 0.928 -1.348
H -1.742 -1.361 -1.487
H -2.698 -0.154 0.432
H -3.157 -3.135 2.598
H 0.047 -0.530 1.680
H 2.159 0.737 1.588
H 1.075 2.266 -2.259
H -1.036 0.980 -2.171

Product (Å), at 2 kcal/mol:
C -1.414 -0.944 0.639
C -1.768 -2.014 -0.094
O -1.177 -2.437 -1.233
C -2.885 -2.917 0.297
O -3.209 -3.893 -0.322
O -3.501 -2.521 1.430
C -0.319 -0.025 0.306
C 0.514 0.450 1.323
C 1.569 1.306 1.039
C 1.796 1.708 -0.273
C 2.963 2.589 -0.606
F 2.655 3.483 -1.552
F 3.402 3.267 0.458
F 3.999 1.875 -1.072
C 0.963 1.269 -1.294
C -0.090 0.411 -1.006
H -0.386 -1.909 -1.385
H -1.946 -0.788 1.566
H -4.197 -3.169 1.587
H 0.337 0.136 2.343
H 2.210 1.662 1.832
H 1.124 1.608 -2.307
H -0.765 0.116 -1.798

Changing bonds at start, saddle and product (Å; atoms numbered as listed): C1–H17 1.09, 1.51, 2.47; O3–H17 2.51, 1.28, 0.96


BrCC1=NOS1 → O=NC(=S)CBr (ring opening)

Reactant (Å):
Br 1.988 0.964 1.094
C 0.100 0.550 0.881
C -0.151 -0.167 -0.377
N -0.635 -1.367 -0.507
O -0.637 -1.405 -1.930
S 0.005 0.166 -2.060
H -0.191 -0.083 1.713
H -0.423 1.499 0.926

Transition state (Å), 30 kcal/mol above it:
Br 1.978 0.969 1.112
C 0.096 0.540 0.833
C -0.127 -0.161 -0.446
N -0.537 -1.412 -0.522
O -0.897 -1.646 -1.723
S 0.179 0.453 -2.019
H -0.215 -0.081 1.665
H -0.423 1.494 0.840

Product (Å), at 6 kcal/mol:
Br 1.869 0.606 1.309
C 0.012 0.633 0.726
C -0.077 -0.010 -0.613
N -0.128 -1.493 -0.475
O -0.778 -2.040 -1.325
S -0.010 0.715 -2.044
H -0.542 0.075 1.476
H -0.293 1.671 0.686

Changing bonds at start, saddle and product (Å; atoms numbered as listed): O5–S6 1.70, 2.38, 2.95